Loss of hydrogen chloride, calculated (gas phase, electronic energies; closed-shell steps only; machine-learned potential, ±0.6 kcal/mol)

barrier in kcal/mol
N#CC[C@@](Cl)(Br)[C@@H]1CN1 | Cl.N#C/C=C(/Br)C1CN1 | 60.3
FC1(Cl)CBNC1 | Cl.FC1=CBNC1 | 51.1
CC(Cl)(Br)CCN | C=C(Br)CCN.Cl | 54.0
CC[C@@H](Cl)NC(=S)[C@@H](C)F | CC/C=N/C(=S)C(C)F.Cl | 47.0
CC(=O)N(F)C1(Cl)CC1 | CC(=O)N(F)C1=CC1.Cl | 58.1
C=CCC(Cl)(Br)C=N | C=C/C=C(/Br)C=N.Cl | 57.2
C[C@@H]1O[C@H](Cl)ON1S | CC(N=S)OC=O.Cl | 20.7
N[C@@H]1OC[C@]1(Cl)CCl | Cl.NC1OC/C1=C\Cl | 65.1
O/C=N\C(S)Cl | Cl.O=C/N=C\S | 13.0
C/C=C(/C)[SiH2]Cl | C=CC(C)=[SiH2].Cl | 79.7
CN[C@@H](N)[C@@H](Cl)CCO | CN/C(N)=C/CCO.Cl | 59.6
CC(C)CCCl | CC1(C)CC1.Cl | 72.8